Calculated reactions, lowest barriers found (electronic energies, gas phase; relative to separate molecules; products apart, ions in contact; closed-shell steps only)

reactant: N[C@@]1(O)O[C@H]1S.O=C(F)C#CCl
product: [NH2+]=C(O)OC(S)C(Cl)=C=C([O-])F
barrier: 30.7 ± 0.8 kcal/mol
reaction energy: -19.6 ± 0.9 kcal/mol


reactant: CC/C=C(\CF)OCC
product: C=C.CCCC(=O)CF
barrier: 49.1 ± 0.6 kcal/mol
reaction energy: 6.9 ± 0.6 kcal/mol

reactant: CC/C=C(\CF)OCC
product: CC/C=C\CF.CC=O
barrier: 100.4 ± 0.6 kcal/mol
reaction energy: 8.8 ± 0.6 kcal/mol


reactant: C[C@@H]1CO[C@]1(F)CF
product: C=CC.O=C(F)CF
barrier: 58.5 ± 0.6 kcal/mol
reaction energy: 1.1 ± 0.6 kcal/mol

reactant: C[C@@H]1CO[C@]1(F)CF
product: CC1=C(CF)OC1.F
barrier: 58.7 ± 0.6 kcal/mol
reaction energy: 25.8 ± 0.6 kcal/mol

reactant: C[C@@H]1CO[C@]1(F)CF
product: CC1CO/C1=C/F.F
barrier: 58.8 ± 0.6 kcal/mol
reaction energy: 24.2 ± 0.6 kcal/mol

reactant: C[C@@H]1CO[C@]1(F)CF
product: CC1COCC1(F)F
barrier: 72.2 ± 0.6 kcal/mol
reaction energy: -16.7 ± 0.6 kcal/mol

reactant: C[C@@H]1CO[C@]1(F)CF
product: C/C=C(/F)CF.C=O
barrier: 72.6 ± 0.6 kcal/mol
reaction energy: 23.6 ± 0.6 kcal/mol

reactant: C[C@@H]1CO[C@]1(F)CF
product: CC(CO)/C(F)=C\F
barrier: 77.6 ± 0.6 kcal/mol
reaction energy: 5.2 ± 0.6 kcal/mol


reactant: C=C(O)C[SiH3].N=C=C=CC=O
product: CC(O)(C[SiH3])/C(C#N)=C/C=O
barrier: 15.5 ± 0.8 kcal/mol
reaction energy: -60.8 ± 0.8 kcal/mol

reactant: C=C(O)C[SiH3].N=C=C=CC=O
product: N=C1CC(O)(C[SiH3])/C1=C/C=O
barrier: 20.1 ± 0.8 kcal/mol
reaction energy: -39.6 ± 0.8 kcal/mol

reactant: C=C(O)C[SiH3].N=C=C=CC=O
product: C=C(O)C[SiH2]O/C=C/C=C=N
barrier: 52.0 ± 0.8 kcal/mol
reaction energy: -59.4 ± 0.8 kcal/mol


reactant: COC(S)CC=C(C)C
product: CC(C)=CCC=S.CO
barrier: 41.9 ± 0.6 kcal/mol
reaction energy: 18.6 ± 0.6 kcal/mol

reactant: COC(S)CC=C(C)C
product: C=CC(C)C.COC=S
barrier: 47.2 ± 0.6 kcal/mol
reaction energy: 14.2 ± 0.6 kcal/mol

reactant: COC(S)CC=C(C)C
product: CO[C@@H]1C[C@H](C(C)C)S1
barrier: 54.3 ± 2.1 kcal/mol
reaction energy: -3.2 ± 0.6 kcal/mol

reactant: COC(S)CC=C(C)C
product: COC1CCC(C)(C)S1
barrier: 56.3 ± 0.6 kcal/mol
reaction energy: -18.8 ± 0.6 kcal/mol

reactant: COC(S)CC=C(C)C
product: CC=C(C)C.COC=S
barrier: 78.2 ± 0.6 kcal/mol
reaction energy: 11.1 ± 0.6 kcal/mol

reactant: COC(S)CC=C(C)C
product: CC(C)=CCC=O.CS
barrier: 84.9 ± 0.7 kcal/mol
reaction energy: 6.5 ± 0.6 kcal/mol


reactant: COC(CN)C(C)(C)Cl
product: COC(CN)=C(C)C.Cl
barrier: 50.2 ± 0.6 kcal/mol
reaction energy: 19.7 ± 0.6 kcal/mol

reactant: COC(CN)C(C)(C)Cl
product: C=C(C)C(CN)OC.Cl
barrier: 52.2 ± 0.6 kcal/mol
reaction energy: 21.0 ± 0.6 kcal/mol

reactant: COC(CN)C(C)(C)Cl
product: CO[C-](C[NH3+])C(C)(C)Cl
barrier: 71.9 ± 0.6 kcal/mol
reaction energy: 68.1 ± 0.6 kcal/mol

reactant: COC(CN)C(C)(C)Cl
product: C.CC(C)(Cl)C(=O)CN
barrier: 88.7 ± 2.1 kcal/mol
reaction energy: -3.9 ± 0.6 kcal/mol

reactant: COC(CN)C(C)(C)Cl
product: C=N.COCC(C)(C)Cl
barrier: 105.2 ± 0.6 kcal/mol
reaction energy: 23.8 ± 0.6 kcal/mol


reactant: C=C(O)OC(N)CN
product: CC(=O)O.N=CCN
barrier: 22.4 ± 0.6 kcal/mol
reaction energy: -8.6 ± 0.6 kcal/mol

reactant: C=C(O)OC(N)CN
product: CC(=O)O.N/C=C\N
barrier: 30.4 ± 0.6 kcal/mol
reaction energy: -9.8 ± 0.6 kcal/mol

reactant: C=C(O)OC(N)CN
product: NCC(N)CC(=O)O
barrier: 32.1 ± 0.6 kcal/mol
reaction energy: -26.9 ± 0.6 kcal/mol

reactant: C=C(O)OC(N)CN
product: C=C(O)O.N=CCN
barrier: 44.9 ± 0.6 kcal/mol
reaction energy: 18.3 ± 0.6 kcal/mol


reactant: C=C1NC1O.N=C1CC1
product: NC1(CC2=NC2O)CC1
barrier: 15.5 ± 0.6 kcal/mol
reaction energy: -42.4 ± 0.6 kcal/mol

reactant: C=C1NC1O.N=C1CC1
product: C[C@@]1(N=C2CC2)N[C@H]1O
barrier: 38.4 ± 0.6 kcal/mol
reaction energy: -35.3 ± 0.6 kcal/mol


reactant: C=C1NC(C)=C1OC
product: C=C=C(OC)C(C)=N
barrier: 32.8 ± 0.6 kcal/mol
reaction energy: -8.8 ± 0.6 kcal/mol

reactant: C=C1NC(C)=C1OC
product: COC1=C(C)N=C1C
barrier: 68.3 ± 0.6 kcal/mol
reaction energy: 16.2 ± 0.6 kcal/mol

reactant: C=C1NC(C)=C1OC
product: C=C1N[C@@H]2C[C@]12OC
barrier: 69.7 ± 0.6 kcal/mol
reaction energy: 10.6 ± 0.6 kcal/mol

reactant: C=C1NC(C)=C1OC
product: C=C1[NH2+]C(=C)[C-]1OC
barrier: 70.7 ± 0.6 kcal/mol
reaction energy: 37.6 ± 0.7 kcal/mol


reactant: CCCC(/C=C/N)NC
product: CCCC(/[C-]=C/N)[NH2+]C
barrier: 66.9 ± 0.6 kcal/mol
reaction energy: 63.4 ± 0.6 kcal/mol

reactant: CCCC(/C=C/N)NC
product: CC/C=C/C=C/N.CN
barrier: 71.6 ± 0.6 kcal/mol
reaction energy: 13.1 ± 0.6 kcal/mol


reactant: C/C=N/C1(C)CNC(C)(C)S1
product: C=C(C)NCC(C)(S)/N=C/C
barrier: 49.8 ± 0.8 kcal/mol
reaction energy: 18.3 ± 0.8 kcal/mol

reactant: C/C=N/C1(C)CNC(C)(C)S1
product: C=NC(C)(C)SC(C)/N=C/C
barrier: 99.0 ± 0.8 kcal/mol
reaction energy: 21.8 ± 0.8 kcal/mol


reactant: CC(C)(C)C1C=CC(=[NH2+])O1
product: C=C(C)C.[NH2+]=C/C=C\C=O
barrier: 64.8 ± 0.7 kcal/mol
reaction energy: 46.3 ± 0.7 kcal/mol

reactant: CC(C)(C)C1C=CC(=[NH2+])O1
product: C[C+](C)CC1CC=C(N)O1
barrier: 76.8 ± 0.8 kcal/mol
reaction energy: 48.5 ± 0.7 kcal/mol

reactant: CC(C)(C)C1C=CC(=[NH2+])O1
product: CC(C)(C)C1C=[O+]C(=N)C1
barrier: 98.6 ± 0.7 kcal/mol
reaction energy: 39.1 ± 0.7 kcal/mol